Computed barriers for different R in [R]CC(=O)OC(C)=O with nitronium (gas phase, no zero-point energy; relative to the pair in contact; products in contact; lowest routes found; from a machine-learned potential, ±0.8 kcal/mol)

R = carboxy: CC(=O)OC(=O)CC(=O)O.O=[N+]=O → CC#[O+].O=C(O)CC(=O)O[N+](=O)[O-]

| R | barrier (kcal/mol) | reaction energy (kcal/mol) |
|---|---|---|
| carboxy | 20.9 | 11.2 |
| ethyl | 21.3 | 17.2 |
| vinyl | 21.6 | 17.4 |
| dihydroxyboryl | 18.5 | 15.1 |
| bromo | 20.9 | 13.2 |